Easiest calculated reactions found for CC(=O)OCC#N, by partner (gas phase, electronic energies; relative to the pair in contact; products in contact; machine-learned potential, ±0.6 kcal/mol)

barrier and reaction energy in kcal/mol
fluoride → CC([O-])(F)OCC#N   1.8   -2.9
methanethiolate → C=C([O-])OCC#N.CS   11.7   +9.3
cyanide → CC([O-])(C#N)OCC#N   13.3   +2.4
nitrite → CC(=O)[O-].N#CCON=O   22.0   +2.4
nitronium → CC#[O+].N#CCO[N+](=O)[O-]   28.6   +14.4
bromide → CC(=O)OCBr.[C-]#N   49.4   +37.6